Calculated reactions, lowest barriers found (gas phase, no zero-point energy; products apart; closed-shell steps only; machine-learned potential, ±0.6 kcal/mol)

**COCC[SiH3]**

| product | barrier (kcal/mol) | reaction energy (kcal/mol) | kind |
|---|---|---|---|
| C=C.CO[SiH3] | 39 | -4 | loss of ethylene |
| C=C[SiH3].CO | 65 | 17 | loss of methanol |
| C1C[SiH2]CO1.[H][H] | 83 | 16 | loss of hydrogen |
| COCC=[SiH2].[H][H] | 94 | 56 | loss of hydrogen |
| C=C[SiH2]OC.[H][H] | 98 | -2 | loss of hydrogen |

**CS(=O)[SiH2]COC(F)(F)F**

| product | barrier (kcal/mol) | reaction energy (kcal/mol) | kind |
|---|---|---|---|
| CSOC[SiH2]F.O=C(F)F | 32 | -30 |  |
| C[S+](O)[SiH-]COC(F)(F)F | 34 | 17 | [1,3] hydrogen shift |
| [CH2-][S+](O)[SiH2]COC(F)(F)F | 46 | 21 | [1,3] hydrogen shift |

**CC(=O)[SiH2]CC(=O)O**

| product | barrier (kcal/mol) | reaction energy (kcal/mol) | kind |
|---|---|---|---|
| C=C(O)O[SiH2]C(C)=O | 31 | 6 | [1,3] shift of a group |
| CC1(O)OC(O)=C[SiH2]1 | 41 | 18 |  |
| C=C(O)[SiH2]CC(=O)O | 68 | 3 | [1,3] hydrogen shift |
| CC(=O)[SiH2]C=C(O)O | 69 | 23 | [1,3] hydrogen shift |
| CC(=O)[SiH2]C=C=O.O | 75 | 30 | loss of water |

**CC[SiH2]Cc1cccs1**

| product | barrier (kcal/mol) | reaction energy (kcal/mol) | kind |
|---|---|---|---|
| CC[Si@H]1C[C@]12C=CCS2 | 65 | 32 |  |
| C=C1C=CC([SiH2]CC)S1 | 79 | 16 | [1,5] shift of a group |
| C1=C[C@H]2C[SiH2]CC[C@H]1S2 | 90 | 57 |  |
| CC.[SiH2]=Cc1cccs1 | 91 | 46 | loss of ethane |
| CC[SiH2]C=C=C/C=C\S | 94 | 46 |  |
| CC[SiH2]CC=C=CC=S | 103 | 47 |  |
| C=C=CC(=S)C[SiH2]CC | 105 | 43 |  |

**CC(=O)[SiH2]Cc1ccc(C#N)cc1**

| product | barrier (kcal/mol) | reaction energy (kcal/mol) | kind |
|---|---|---|---|
| C[C@]12O[C@@H]3C=C(C#N)[C@H]1C=C3C[SiH2]2 | 73 | 62 |  |
| C=C1C=CC(C#N)([SiH2]C(C)=O)C=C1 | 80 | 32 | [1,5] shift of a group |

**C=C(C)[SiH2]CNC(C)=O**

| product | barrier (kcal/mol) | reaction energy (kcal/mol) | kind |
|---|---|---|---|
| C=C(C)[Si@H]1CN[C@@H](C)O1 | 46 | -18 |  |
| C=C(C)[SiH2]C/N=C(\C)O | 47 | 13 | [1,3] hydrogen shift |
| CC1=NC[SiH2]C(C)(C)O1 | 52 | 8 |  |
| CC1=NC[SiH2]C(C)CO1 | 63 | 11 |  |
| C=C(O)NC[SiH2]C(=C)C | 68 | 27 | [1,3] hydrogen shift |
| CC(=O)N1C[SiH2]C(C)C1 | 71 | -7 |  |
| C.C=C(C)[SiH2]CN=C=O | 86 | 16 | loss of methane |